Lowest calculated barriers found (electronic energies, gas phase; products apart)

reaction, barrier, reaction energy (kJ/mol)
BrCC1C=NO1 -> C#N.O=CCBr | 158 ± 9 | -148 ± 2
BrCC1C=NO1 -> BrC1C=NOC1 | 211 ± 2 | -90 ± 2
BrCC1C=NO1 -> BrC1CC=NO1 | 297 ± 2 | -103 ± 2
BrCC1C=NO1 -> BrCC1[C]NO1 | 320 ± 2 | +163 ± 2
C#CC(O)(CN)NC -> C#CC(=O)CN.CN | 164 ± 2 | +51 ± 2
C#CC(O)(CN)NC -> C#C/C(CN)=N\C.O | 203 ± 2 | +35 ± 2
C#CC(O)(CN)NC -> C=C=C(O)NC.C=N | 226 ± 2 | +94 ± 2
C#CC(O)(CN)NC -> C#C/C(CN)=N/C.O | 245 ± 2 | +60 ± 2
C#CC(O)(CN)NC -> C=C1OC1(CN)NC | 312 ± 2 | +2 ± 2
COCOCC(N)=O -> COCOCC(=N)O | 199 ± 2 | +52 ± 2
COCOCC(N)=O -> C=C(N)O.COC=O | 292 ± 3 | +40 ± 2
COCOCC(N)=O -> COCO/C=C(\N)O | 300 ± 2 | +109 ± 2
COCOCC(N)=O -> C=O.COCC(N)=O | 307 ± 2 | +60 ± 2
COCOCC(N)=O -> CO[C@H]1OC[C@]1(N)O | 377 ± 2 | +90 ± 2
COCOCC(N)=O -> COCOC.N=C=O | 411 ± 2 | +67 ± 2
CP(C)/C=C/C([SiH3])C=O -> CP(C)/C=C/C=C\O[SiH3] | 123 ± 3 | -65 ± 3
CP(C)/C=C/C([SiH3])C=O -> CP(C)C(C=O)/C=C/[SiH3] | 226 ± 3 | -3 ± 3
CP(C)/C=C/C([SiH3])C=O -> CP(C)C[C@H]1[SiH2][C@@H]1C=O | 232 ± 3 | +21 ± 3
CP(C)/C=C/C([SiH3])C=O -> CP(C)C1CC([SiH3])=CO1 | 250 ± 3 | -17 ± 3
CP(C)/C=C/C([SiH3])C=O -> CP(C)/C=C/C([SiH3])=C/O | 252 ± 3 | +11 ± 3
CP(C)/C=C/C([SiH3])C=O -> C=O.CP(C)/C=C/C=[SiH2] | 277 ± 3 | +188 ± 3